Isomers, calculated energies in kJ/mol (electronic energies, gas phase; best shapes found; ±1.8 kJ/mol)

CCC/C(=C\S)CC  0
CCC/C(=C/S)CC  1
CCC1(CS)CCC1  24

C=C(C)CC#N  0
CC1=CC(=N)C1  90
[C-]#[N+]CC(=C)C  96
C=C1CC(=N)C1  107
CC1=CN[C]C1  152
C=C1C[C]NC1  175
C=C(C)C1C=N1  177